Calculated reaction path (gas phase, electronic energies; ±0.4 kcal/mol)

O[C@@H]1S[C@@H]2C=C21 → OC=C=CC=S

Start (Å)
O 1.85 0.50 0.81
C 0.78 -0.34 0.71
S 0.46 -1.22 -0.99
C -1.18 -0.55 -0.56
C -1.17 0.95 -0.40
C -0.59 0.23 0.54
H 1.77 1.18 0.13
H 0.88 -1.11 1.46
H -2.04 -1.20 -0.50
H -1.04 1.86 -0.97

Saddle point (Å), 6.6 kcal/mol above the start
O 1.99 0.24 0.91
C 0.76 -0.33 0.62
S 0.55 -1.13 -1.03
C -1.10 -0.48 -0.70
C -1.21 0.94 -0.50
C -0.39 0.63 0.49
H 2.16 0.92 0.25
H 0.56 -1.08 1.38
H -1.84 -1.19 -0.34
H -1.76 1.79 -0.85

Product (Å), -42.0 kcal/mol from the start
O 2.08 1.05 1.20
C 0.89 0.41 1.38
S 0.00 -2.04 -1.58
C -1.13 -0.92 -1.32
C -1.06 0.19 -0.36
C -0.08 0.34 0.52
H 2.13 1.37 0.30
H 0.82 -0.05 2.36
H -2.06 -0.95 -1.89
H -1.87 0.91 -0.38

Bond lengths, start to saddle to product (Å; atoms in order): C2–S3 1.94, 1.84, 3.95; C4–C6 1.47, 1.78, 2.46